Calculated relative energies of isomers, kcal/mol (gas phase, no zero-point energy; best shapes found; ±0.5 kcal/mol)

CC1CSC=C1S  0.0
CC1C=C(S)SC1  0.5
CC(C=C=S)CS  21.5
CC(C#CS)CS  33.9
C[C@@H]1CS[C@H]1[C]S  59.7

C/C=C(\C=S)CC  0.0
C/C=C1\SC1CC  6.6
CC[C@@H]1C(=S)[C@H]1C  18.1